Computed reactions, easiest found (gas phase, electronic energies; products apart, ions in contact; closed-shell steps only)

**CCNC(C)(C)/C(Br)=C\Br**
→ CC(C)=C(Br)CBr.CC=N: ΔE 28 ± 3 kJ/mol; barrier 174 ± 3 kJ/mol
→ C=C(C)/C(Br)=C\Br.CCN: ΔE 72 ± 3 kJ/mol; barrier 288 ± 3 kJ/mol
→ C[C@@H]1NC(C)(C)[C@@]1(Br)CBr: ΔE -30 ± 3 kJ/mol; barrier 424 ± 3 kJ/mol

**F[B-](F)(F)/[NH+]=C/Cc1ccccc1**
→ F[B-](F)(F)[N+]1=CCC12C=CC=CC2: ΔE 180 ± 4 kJ/mol; barrier 337 ± 4 kJ/mol
→ C#N.Cc1ccccc1.FB(F)F: ΔE 141 ± 4 kJ/mol; barrier 439 ± 4 kJ/mol

**CC[C@@H](C)C(=C=O)O[C@H](C)S**
→ CC=S.CCC(C)C(=O)C=O: ΔE -9 ± 3 kJ/mol; barrier 134 ± 9 kJ/mol
→ CC[C@@H](C)[C@H]1O[C@H](C)SC1=O: ΔE -156 ± 3 kJ/mol; barrier 142 ± 3 kJ/mol
→ CC=S.CCC(C)C(O)=C=O: ΔE 73 ± 3 kJ/mol; barrier 186 ± 3 kJ/mol
→ CC[C@@H](C)C1=C(O)S[C@@H](C)O1: ΔE -76 ± 3 kJ/mol; barrier 187 ± 3 kJ/mol
→ C[C@H](S)O[C@H]1C(=O)CC[C@H]1C: ΔE -126 ± 3 kJ/mol; barrier 216 ± 3 kJ/mol

**NC1=C[C@@](F)(C=O)CO[C@@H]1O**
→ N/C(C=O)=C/C(F)(C=O)CO: ΔE 43 ± 3 kJ/mol; barrier 203 ± 3 kJ/mol
→ N/C=C/C(F)(C=O)COC=O: ΔE -3 ± 3 kJ/mol; barrier 364 ± 3 kJ/mol

**C=NC1=NC(=O)C(=O)SC1N**
→ C=N/C(=C/N)N=C=O.O=C=S: ΔE -65 ± 3 kJ/mol; barrier 126 ± 3 kJ/mol  (retro-[4+2] cycloaddition)
→ NC1SC(=O)C2=NC1=NCO2: ΔE 149 ± 3 kJ/mol; barrier 192 ± 3 kJ/mol  (ring closure (ring of 6))
→ C=NC1=NC(=O)[C@@]2(O)N[C@@H]1S2: ΔE 61 ± 3 kJ/mol; barrier 266 ± 3 kJ/mol

**C=C(CC(N)C#N)[SiH2]C**
→ C=C(C)[SiH2]C.N#CC=N: ΔE 91 ± 3 kJ/mol; barrier 203 ± 3 kJ/mol
→ C=C1C[C@@H](N)C=N[Si@@H]1C: ΔE -79 ± 3 kJ/mol; barrier 263 ± 3 kJ/mol
→ C=C(/C=C/C#N)[SiH2]C.N: ΔE 32 ± 3 kJ/mol; barrier 281 ± 3 kJ/mol  (loss of ammonia)

**O=C=C=C=C(Br)N(S)S**
→ [O+]#CC=C=C(Br)N([S-])S: ΔE 40 ± 9 kJ/mol; barrier 104 ± 3 kJ/mol  ([1,5] hydrogen shift)
→ O=C(S)C#C/C(Br)=N/S: ΔE -153 ± 3 kJ/mol; barrier 147 ± 9 kJ/mol  ([1,5] shift of a group)

**C[C@@](S)(PNCP)[C@@H](N)Cl**
→ CC(S)(C=[NH2+])PNCP.[Cl-]: ΔE 52 ± 3 kJ/mol; barrier 104 ± 3 kJ/mol  (dissociation)

**C=C[C@@]1(N)CC[C@@H](C)O1**
→ C=CC(=N)CCC(C)O: ΔE 23 ± 3 kJ/mol; barrier 209 ± 3 kJ/mol
→ C=CC(=N)OC(C)CC: ΔE 8 ± 3 kJ/mol; barrier 400 ± 3 kJ/mol

**C[C@@H]1SC[C@@H]1OC=O**
→ CC1C=CS1.O=CO: ΔE 81 ± 2 kJ/mol; barrier 241 ± 2 kJ/mol  (loss of formic acid)
→ C=CC(CS)OC=O: ΔE 29 ± 2 kJ/mol; barrier 245 ± 9 kJ/mol
→ C/C=C/CSOC=O: ΔE 65 ± 2 kJ/mol; barrier 328 ± 9 kJ/mol
→ O=COC1CCSC1: ΔE -57 ± 2 kJ/mol; barrier 339 ± 2 kJ/mol

**O[C@@]1(S)ON2C[Si@H]21**
→ OC(=S)[SiH]1CN1O: ΔE -93 ± 2 kJ/mol; barrier 110 ± 2 kJ/mol
→ [CH]N[SiH](S)C(=O)O: ΔE -314 ± 2 kJ/mol; barrier 196 ± 2 kJ/mol
→ N=C[SiH](S)C(=O)O: ΔE -413 ± 3 kJ/mol; barrier 234 ± 2 kJ/mol

**BrC1=C[C@@H]2CO[C@H]1CS2**
→ BrC1=COCC=C1.C=S: ΔE 163 ± 3 kJ/mol; barrier 189 ± 3 kJ/mol  (retro-[4+2] cycloaddition)
→ BrC1=CCSC=C1.C=O: ΔE 90 ± 3 kJ/mol; barrier 200 ± 3 kJ/mol  (retro-[4+2] cycloaddition)
→ O=CC1CC(Br)=CCS1: ΔE -16 ± 3 kJ/mol; barrier 276 ± 3 kJ/mol
→ S=C[C@@H]1OCC=C[C@H]1Br: ΔE 56 ± 3 kJ/mol; barrier 279 ± 3 kJ/mol
→ OCC1C=C(Br)C=CS1: ΔE 5 ± 3 kJ/mol; barrier 284 ± 9 kJ/mol